Loss of hydrogen fluoride, calculated (gas phase, no zero-point energy; products apart, ions in contact; closed-shell steps only; ±0.6 kcal/mol)

barrier, reaction energy in kcal/mol
- CSCNC(F)S → CSCNC=S.F: 29, -2
- CCC#C[C@@](C)(N)[C@H](N)F → CCC#CC(C)(N)C=N.F: 43, 18
- C/C=C\[C@@H](C)[C@H](F)NS → C/C=C\C(C)/C=N/S.F: 51, 13
- CCN(C)SC(C)F → C=CSN(C)CC.F: 53, 16
- COC(CS)C(C)(C)F → C=C(C)C(CS)OC.F: 57, 17
- C=NC(C)(F)C#CC → C=C=C=C(C)N=C.F: 58, 23
- CC/C(=N\SC)C(C)F → C=C/C(CC)=N/SC.F: 58, 12
- O=C([O-])COC(F)(F)F → F.[O-]C1=COC(F)(F)O1: 65, 9
- C=C[C@@H](/C=C(\N)[C@H](N)F)CC → C=CC(CC)CC(=N)C=N.F: 68, 16
- N=C(O)[C@@H](F)[C@H](O)S → F.N=C(O)/C=C(/O)S: 70, 7
- C/C(F)=C1\CC(O)SN1 → C=C=C1CC(O)SN1.F: 70, 30
- C=CC(F)(Cl)COC → C=C=C(Cl)COC.F: 74, 26
- NCC(N)OCO/N=C\F → F.[C-]#[N+]OCOC(N)CN: 76, 36
- NCC1(F)CCC1 → F.NC[C@]12C[C@H]1C2: 79, 39
- CCC(C)(C)CF → CC1(C)CCC1.F: 97, 16